Calculated reactions (electronic energies, gas phase; products apart; closed-shell steps only)

O=S(OCBr)([CH3:1])=[O:2]>>O=S(OCBr)(=[CH2:1])[OH:2]
broken C1–H3; formed O2–H3
Ea = 68.8 ± 0.5 kcal/mol, energy change 45.9 ± 0.5 kcal/mol

C[S:3](=O)([O:2][CH2:1]Br)=[O:4]>>Br[CH:1]=[O:2].C[S:3](=O)[OH:4]
broken C1–H5, O2–S3; formed O4–H5
Ea = 74.0 ± 0.5 kcal/mol, energy change 13.8 ± 0.5 kcal/mol

C[S:3](=O)(=O)[O:2][CH2:1]Br>>Br[CH:1]=[O:2].C[SH:3](=O)=O
broken C1–H4, O2–S3; formed S3–H4
Ea = 87.2 ± 0.5 kcal/mol, energy change 17.9 ± 0.5 kcal/mol

* * *

CS(=O)([O:2][CH2:1][CH2:4]C)=[O:3]>>CS(=O)(=[O:2])[OH:3].C[CH:4]=[CH2:1]
broken C1–O2, C4–H5; formed O3–H5
Ea = 45.3 ± 0.6 kcal/mol, energy change 16.2 ± 0.6 kcal/mol

CCCOS(=O)([CH3:1])=[O:2]>>CCCOS(=O)(=[CH2:1])[OH:2]
broken C1–H3; formed O2–H3
Ea = 68.0 ± 0.6 kcal/mol, energy change 48.5 ± 0.6 kcal/mol

CC[CH2:1]O[S:2](C)(=O)=[O:3]>>CC[CH:1]1O[S:2]1(C)(=O)[OH:3]
broken C1–H4; formed C1–S2, O3–H4
Ea = 81.0 ± 0.6 kcal/mol, energy change 57.6 ± 0.6 kcal/mol

CC[CH2:1][O:2][S:3](C)(=O)=O>>CC[CH:1]=[O:2].C[SH:3](=O)=O
broken C1–H4, O2–S3; formed S3–H4
Ea = 97.2 ± 0.6 kcal/mol, energy change 26.9 ± 0.6 kcal/mol

* * *

CS(=O)([O:2][CH2:1][CH3:4])=[O:3]>>CS(=O)(=[O:2])[OH:3].[CH2:1]=[CH2:4]
broken C1–O2, C4–H5; formed O3–H5
Ea = 45.4 ± 0.5 kcal/mol, energy change 18.8 ± 0.5 kcal/mol

CCOS(=O)([CH3:1])=[O:2]>>CCOS(=O)(=[CH2:1])[OH:2]
broken C1–H3; formed O2–H3
Ea = 68.1 ± 0.5 kcal/mol, energy change 48.6 ± 0.5 kcal/mol

C[CH2:1]O[S:2](C)(=O)=[O:3]>>C[CH:1]1O[S:2]1(C)(=O)[OH:3]
broken C1–H4; formed C1–S2, O3–H4
Ea = 81.4 ± 0.5 kcal/mol, energy change 57.9 ± 0.5 kcal/mol

C[CH2:1][O:2][S:3](C)(=O)=O>>C[CH:1]=[O:2].C[SH:3](=O)=O
broken C1–H4, O2–S3; formed S3–H4
Ea = 98.0 ± 0.5 kcal/mol, energy change 27.2 ± 0.5 kcal/mol

* * *

C[S:2](=O)(O[CH2:1][Si:4](C)(C)C)=[O:3]>>C[S:2]1(=O)([O:3][Si:4](C)(C)C)O[CH2:1]1
broken C1–Si4; formed C1–S2, O3–Si4
Ea = 52.5 ± 0.7 kcal/mol, energy change 40.8 ± 0.9 kcal/mol

C[Si](C)(C)COS(=O)([CH3:1])=[O:2]>>C[Si](C)(C)COS(=O)(=[CH2:1])[OH:2]
broken C1–H3; formed O2–H3
Ea = 68.0 ± 0.7 kcal/mol, energy change 48.6 ± 0.7 kcal/mol

C[S:3](=O)([O:2][CH2:1][Si:5](C)(C)C)=[O:4]>>C[S:3](=O)[O:4][Si:5](C)(C)C.[CH2:1]=[O:2]
broken C1–Si5, O2–S3; formed O4–Si5
Ea = 68.4 ± 0.8 kcal/mol, energy change -1.1 ± 0.7 kcal/mol

C[Si](C)(CO[S:1](C)(=O)=[O:2])[CH3:3]>>C[Si]1(C)CO[S:1](C)(=O)([OH:2])[CH2:3]1
broken C3–H4; formed S1–C3, O2–H4
Ea = 83.2 ± 0.7 kcal/mol, energy change 47.0 ± 0.7 kcal/mol

* * *

CS(=O)([O:2][CH2:1]C#[C:4]C)=[O:3]>>CS(=O)(=[O:2])[O:3][C:4](C)=C=[CH2:1]
broken C1–O2; formed O3–C4
Ea = 37.8 ± 0.6 kcal/mol, energy change 2.5 ± 0.6 kcal/mol

CS(=O)([O:2][CH2:1][C:4]#[C:5]C)=[O:3]>>CS(=O)(=[O:2])[O:3][C:4]1=[C:5](C)[CH2:1]1
broken C1–O2; formed C1–C5, O3–C4
Ea = 63.4 ± 0.7 kcal/mol, energy change 22.2 ± 0.6 kcal/mol

CC#CCOS(=O)([CH3:1])=[O:2]>>CC#CCOS(=O)(=[CH2:1])[OH:2]
broken C1–H3; formed O2–H3
Ea = 69.7 ± 0.7 kcal/mol, energy change 49.7 ± 0.6 kcal/mol

CC#C[CH2:1]O[S:2](C)(=O)=[O:3]>>CC#C[CH:1]1O[S:2]1(C)(=O)[OH:3]
broken C1–H4; formed C1–S2, O3–H4
Ea = 73.2 ± 0.6 kcal/mol, energy change 58.5 ± 0.7 kcal/mol

C[C:4]#[C:3]COS(=O)([CH3:1])=[O:2]>>C/[CH:4]=[C:3]1\COS(=O)(=[CH2:1])[O:2]1
broken C1–H5; formed O2–C3, C4–H5
Ea = 86.3 ± 0.6 kcal/mol, energy change 26.8 ± 0.6 kcal/mol

* * *

COc1ccc(COS(=O)([CH3:1])=[O:2])cc1>>COc1ccc(COS(=O)(=[CH2:1])[OH:2])cc1
broken C1–H3; formed O2–H3
Ea = 68.1 ± 1.0 kcal/mol, energy change 48.6 ± 1.0 kcal/mol

COc1cc[c:3](COS(=O)([CH3:1])=[O:2])[cH:4]c1>>COC1=C[CH:4]2[O:2]S(=O)(=[CH2:1])OC[CH:3]2C=C1
broken C1–H5; formed O2–C4, C3–H5
Ea = 94.0 ± 1.0 kcal/mol, energy change 68.8 ± 1.0 kcal/mol

* * *

CS(=O)([O:2][CH2:1][CH2:4]F)=[O:3]>>CS(=O)(=[O:2])[OH:3].F[CH:4]=[CH2:1]
broken C1–O2, C4–H5; formed O3–H5
Ea = 48.7 ± 0.6 kcal/mol, energy change 14.2 ± 0.6 kcal/mol

O=S(OCCF)([CH3:1])=[O:2]>>O=S(OCCF)(=[CH2:1])[OH:2]
broken C1–H3; formed O2–H3
Ea = 68.5 ± 0.6 kcal/mol, energy change 48.4 ± 0.6 kcal/mol

CS(=O)(=O)O[CH2:1][CH2:2][F:3]>>CS(=O)(=O)O[CH:1]=[CH2:2].[FH:3]
broken C1–H4, C2–F3; formed F3–H4
Ea = 68.8 ± 0.6 kcal/mol, energy change 13.0 ± 0.6 kcal/mol

C[S:2](=O)(O[CH2:1]CF)=[O:3]>>C[S:2]1(=O)([OH:3])O[CH:1]1CF
broken C1–H4; formed C1–S2, O3–H4
Ea = 74.1 ± 0.6 kcal/mol, energy change 61.0 ± 1.3 kcal/mol

C[S:1](=O)(OC[CH2:3]F)=[O:2]>>C[S:1]1(=O)([OH:2])OC[CH:3]1F
broken C3–H4; formed S1–C3, O2–H4
Ea = 81.0 ± 0.6 kcal/mol, energy change 50.4 ± 0.6 kcal/mol

* * *

COS(=O)([CH3:1])=[O:2]>>COS(=O)(=[CH2:1])[OH:2]
broken C1–H3; formed O2–H3
Ea = 68.3 ± 0.4 kcal/mol, energy change 48.6 ± 0.4 kcal/mol

C[S:3](=O)([O:2][CH3:1])=[O:4]>>C[S:3](=O)[OH:4].[CH2:1]=[O:2]
broken C1–H5, O2–S3; formed O4–H5
Ea = 76.5 ± 0.5 kcal/mol, energy change 28.2 ± 0.4 kcal/mol

C[S:2](=O)(O[CH3:1])=[O:3]>>C[S:2]1(=O)([OH:3])O[CH2:1]1
broken C1–H4; formed C1–S2, O3–H4
Ea = 80.3 ± 0.4 kcal/mol, energy change 68.4 ± 0.7 kcal/mol

O=[S:3](=O)([O:2][CH3:1])[CH3:4]>>O=[S:3]=O.[CH2:1]=[O:2].[CH4:4]
broken C1–H5, O2–S3, S3–C4; formed C4–H5
Ea = 83.5 ± 0.5 kcal/mol, energy change 19.4 ± 0.4 kcal/mol

* * *

Nc1cc[c:3](COS(=O)([CH3:1])=[O:2])[cH:4]c1>>NC1=C[CH:4]2[O:2]S(=O)(=[CH2:1])OC[CH:3]2C=C1
broken C1–H5; formed O2–C4, C3–H5
Ea = 93.6 ± 0.9 kcal/mol, energy change 72.9 ± 0.9 kcal/mol

* * *

CS(=O)([O:2][CH2:1]C#[CH:4])=[O:3]>>CS(=O)(=[O:2])[O:3][CH:4]=C=[CH2:1]
broken C1–O2; formed O3–C4
Ea = 39.9 ± 0.6 kcal/mol, energy change 1.7 ± 0.6 kcal/mol

CS(=O)([O:2][CH2:1][C:4]#[CH:5])=[O:3]>>CS(=O)(=[O:2])[O:3][C:4]1=[CH:5][CH2:1]1
broken C1–O2; formed C1–C5, O3–C4
Ea = 64.6 ± 0.6 kcal/mol, energy change 21.7 ± 0.6 kcal/mol

C#CCOS(=O)([CH3:1])=[O:2]>>C#CCOS(=O)(=[CH2:1])[OH:2]
broken C1–H3; formed O2–H3
Ea = 69.6 ± 0.6 kcal/mol, energy change 49.4 ± 0.6 kcal/mol

O=S(OC[C:3]#[CH:4])([CH3:1])=[O:2]>>O=S1(=[CH2:1])OC[C:3](=[CH2:4])[O:2]1
broken C1–H5; formed O2–C3, C4–H5
Ea = 83.0 ± 0.6 kcal/mol, energy change 22.6 ± 0.6 kcal/mol

* * *

CS(=O)([O:2][CH2:1][CH2:4]N)=[O:3]>>CS(=O)(=[O:2])[OH:3].N[CH:4]=[CH2:1]
broken C1–O2, C4–H5; formed O3–H5
Ea = 46.9 ± 0.6 kcal/mol, energy change 11.9 ± 0.6 kcal/mol

C[S:1](=O)(OCC[NH2:3])=[O:2]>>C[S:1]1(=O)([OH:2])OCC[NH:3]1
broken N3–H4; formed S1–N3, O2–H4
Ea = 54.2 ± 0.6 kcal/mol, energy change 40.3 ± 0.6 kcal/mol

NCCOS(=O)([CH3:1])=[O:2]>>NCCOS(=O)(=[CH2:1])[OH:2]
broken C1–H3; formed O2–H3
Ea = 68.7 ± 0.6 kcal/mol, energy change 48.8 ± 0.6 kcal/mol

C[S:2](=O)(O[CH2:1]CN)=[O:3]>>C[S:2]1(=O)([OH:3])O[CH:1]1CN
broken C1–H4; formed C1–S2, O3–H4
Ea = 80.4 ± 0.6 kcal/mol, energy change 58.1 ± 0.6 kcal/mol

C[S:1](=O)(OC[CH2:3]N)=[O:2]>>C[S:1]1(=O)([OH:2])OC[CH:3]1N
broken C3–H4; formed S1–C3, O2–H4
Ea = 81.8 ± 0.6 kcal/mol, energy change 44.6 ± 0.6 kcal/mol

* * *

CS(=O)([O:2][CH2:1][CH2:4]c1ccccc1)=[O:3]>>CS(=O)(=[O:2])[OH:3].c1ccc([CH:4]=[CH2:1])cc1
broken C1–O2, C4–H5; formed O3–H5
Ea = 45.9 ± 0.9 kcal/mol, energy change 15.5 ± 0.9 kcal/mol

O=S(OCCc1ccccc1)([CH3:1])=[O:2]>>O=S(OCCc1ccccc1)(=[CH2:1])[OH:2]
broken C1–H3; formed O2–H3
Ea = 69.7 ± 0.9 kcal/mol, energy change 49.4 ± 0.9 kcal/mol

O=S(OCC[c:3]1cccc[cH:4]1)([CH3:1])=[O:2]>>O=S1(=[CH2:1])OCC[CH:3]2C=CC=C[CH:4]2[O:2]1
broken C1–H5; formed O2–C4, C3–H5
Ea = 97.9 ± 0.9 kcal/mol, energy change 76.0 ± 0.9 kcal/mol